Lowest calculated barriers found (gas phase, no zero-point energy; ±0.6 kcal/mol)

Reactions of C[C@H]1O[C@H](O)SC[C@H]1N

| product | barrier (kcal/mol) | reaction energy (kcal/mol) |
|---|---|---|
| C[C@@H](OC=O)[C@H](N)CS | 38.3 | -5.4 |
| C[C@@H](O)[C@H](N)CSC=O | 46.5 | -0.1 |
| [CH2-][SH+]C(O)OC(C)C=N | 90.4 | 75.2 |